Calculated relative energies of isomers, kcal/mol (electronic energies, gas phase; best shapes found; machine-learned potential)

| isomer | energy |
|---|---|
| C/C=C1/CNCSS1 | 0 |
| CCC(=S)CNC=S | 1 ± 1 |
| CC1SCNCC1=S | 4 ± 1 |
| C=NC/C(=C/C)SS | 17 ± 1 |
| C=NCC(CC)=S=S | 18 ± 1 |
| C=CC(=S)CNCS | 21 ± 1 |

---

| isomer | energy |
|---|---|
| N/C=C/C1=NC=COC1 | 0 |
| N#CC1OC/C1=C/CN | 17 ± 1 |
| NC/C=C1/COC=C=N1 | 56 ± 1 |
| C1=C2COC=C([N-]2)[NH2+]C1 | 85 ± 1 |

---

| isomer | energy |
|---|---|
| CCN(CCC=S)C(C)=O | 0 |
| CCN1CCC(=S)OC1C | 6 ± 1 |
| CCN1CC=C(S)OC1C | 13 ± 1 |
| CCN(CC=C=S)C(C)O | 33 ± 1 |
| C=C[NH+](CC)CCC([O-])=S | 39 ± 1 |
| CC[NH+]1CC=C([S-])OC1C | 43 ± 1 |

---

| isomer | energy |
|---|---|
| CC1=NO[Si@H]2C[C@H]2C1=S | 0 |
| C=C(N=O)C(=S)C1C[SiH2]1 | 57 ± 1 |
| C=C(N=O)[C@]1(S)[C@@H]2C[Si@H]21 | 61 ± 1 |
| CC(=[N+]=O)C(=S)C1C[SiH-]1 | 76 ± 2 |

---

| isomer | energy |
|---|---|
| CC(/C(Cl)=N/N)C(C)(C)Cl | 0 |
| CN(N)/C(Cl)=C/C(C)(C)Cl | 24 ± 1 |
| CN(N)[C@H](Cl)[C@@H]1C[C@]1(C)Cl | 26 ± 1 |
| CN1NC1(Cl)CC(C)(C)Cl | 27 ± 1 |
| C[N+](=N)[C-](Cl)CC(C)(C)Cl | 31 ± 1 |

---

| isomer | energy |
|---|---|
| C/C=C(/C=N)C(C)F | 0 |
| C=C/C(=C\N)C(C)F | 3 ± 1 |
| CC[C@]1(C=N)C[C@@H]1F | 13 ± 1 |
| C[C@H](F)C1=CN[C@H]1C | 19 ± 1 |

---

| isomer | energy |
|---|---|
| CB1CCCS1 | 0 |
| C=CCB(C)S | 18 ± 1 |
| C=CCSBC | 30 ± 1 |
| C[BH-]1CCC=[S+]1 | 40 ± 1 |
| C=BSCCC | 47 ± 1 |

---

| isomer | energy |
|---|---|
| CO[C@H]1N[C@@H](C)N[SiH2]1 | 0 |
| C/C=N/C(OC)[SiH2]N | 0 |
| C/C=N\C(OC)[SiH2]N | 4 ± 1 |
| C/C=N/[SiH2]C(N)OC | 8 ± 1 |

---

| isomer | energy |
|---|---|
| C=C1CC(=N)NC(=O)O1 | 0 |
| C=C(CC#N)OC(N)=O | 4 ± 1 |
| CC(=O)CC(=N)N=C=O | 5 ± 1 |
| C=C1CC(=N)N=C(O)O1 | 14 ± 1 |
| C=C(O)CC(=N)N=C=O | 16 ± 1 |
| C=C(C)OC(=O)NC#N | 17 ± 1 |
| C#CCC(=N)NC(=O)O | 22 ± 1 |
| C=C(C)OC(=O)N=C=N | 24 ± 1 |

---

| isomer | energy |
|---|---|
| C=C(S[SiH3])C(=O)[C@H]1N[C@H]1C | 0 |
| CC1=C/C(=C(\C)S[SiH3])ON1 | 17 ± 1 |
| C=C(S[SiH3])C1=CC(C)NO1 | 25 ± 1 |
| C/C(S[SiH3])=C1\ON[C@H]2C[C@@H]12 | 33 ± 1 |